Easiest reactions found, calculated (gas phase, electronic energies; reactants and products apart; closed-shell steps only; from a machine-learned potential)

**C=C1COC(C)(N(C)[SiH2]C)C1**

| product | reaction energy (kcal/mol) | barrier (kcal/mol) | kind |
|---|---|---|---|
| C=C(CO)CC(=C)N(C)[SiH2]C | 10.2 ± 0.8 | 54.5 ± 0.8 |  |
| C=C(/C=C(/C)N(C)[SiH2]C)CO | 9.1 ± 0.8 | 68.3 ± 0.8 |  |
| C=NC1(C)CC(=C)CO1.C[SiH3] | 36.5 ± 0.8 | 83.0 ± 0.8 |  |
| C.C=C1C=C(N(C)[SiH2]C)OC1 | 6.3 ± 0.8 | 85.1 ± 0.8 | loss of methane |
| CN1[Si@H](C)C[C@@H]2CO[C@]1(C)C2 | 46.5 ± 0.8 | 89.0 ± 1.0 |  |
| C=C1COC(C)([SiH2]C)C1.C=N | 37.2 ± 0.8 | 100.0 ± 0.8 |  |
| C=C1CO[C@](C)([Si@H](C)NC)C1 | -5.5 ± 0.8 | 105.3 ± 0.8 |  |

**CCC(CF)P1=CN=1**

| product | reaction energy (kcal/mol) | barrier (kcal/mol) | kind |
|---|---|---|---|
| [C-]#[N+]PC(CC)CF | -10.8 ± 0.6 | 32.2 ± 0.6 |  |
| C/C=C/CF.C1N=P1 | 28.6 ± 0.6 | 40.6 ± 0.6 |  |
| CCC(CF)PC#N | -24.1 ± 0.6 | 40.7 ± 2.1 |  |
| C/C=C\CF.C1N=P1 | 30.3 ± 0.6 | 46.8 ± 0.6 |  |
| C1N=P1.CC/C=C\F | 28.7 ± 0.6 | 48.5 ± 0.6 |  |
| C/C=C\CF.C1=PN1 | 47.4 ± 0.6 | 51.8 ± 0.6 |  |
| C1=PN1.CC/C=C/F | 46.3 ± 0.6 | 54.2 ± 0.6 |  |
| C1=PN1.CC/C=C\F | 45.8 ± 0.6 | 58.0 ± 0.6 |  |

**CCN(C)N(C)C(C)C**

| product | reaction energy (kcal/mol) | barrier (kcal/mol) | kind |
|---|---|---|---|
| C=NCC.CNC(C)C | -4.4 ± 0.6 | 68.8 ± 0.6 |  |

**CCC(=O)SCCO**

| product | reaction energy (kcal/mol) | barrier (kcal/mol) | kind |
|---|---|---|---|
| CCC(=O)OCCS | -3.5 ± 0.6 | 46.3 ± 0.6 |  |
| C=CO.CCC(O)=S | 24.9 ± 0.6 | 58.5 ± 0.6 |  |
| CC=C=O.OCCS | 36.2 ± 0.6 | 71.5 ± 0.6 |  |
| C=CO.CCC(=O)S | 22.4 ± 0.6 | 79.7 ± 0.6 |  |
| CC.O=C1OCCS1 | 2.2 ± 0.6 | 82.8 ± 0.6 | loss of ethane |
| C=O.CCC(=O)SC | 19.9 ± 0.6 | 94.9 ± 0.6 | loss of formaldehyde |
| CC[C@]1(O)SC[C@@H]1O | 12.6 ± 0.6 | 100.6 ± 0.6 |  |

**CB(N)C=O.NC/C=N\F**

| product | reaction energy (kcal/mol) | barrier (kcal/mol) | kind |
|---|---|---|---|
| C[B-](N)(C=O)/[N+](F)=C/CN | -0.5 ± 0.7 | 0.3 ± 0.7 | addition |
| CB(N)/N=C/CN.O=CF | -70.3 ± 0.7 | 31.9 ± 2.1 |  |
| CB(N)C(=O)F.N=CCN | -61.8 ± 0.7 | 45.0 ± 0.8 |  |

**C#CC(=C=C)C(=C)C**

| product | reaction energy (kcal/mol) | barrier (kcal/mol) | kind |
|---|---|---|---|
| C#CC(C#C)=C(C)C | -1.0 ± 0.3 | 49.5 ± 0.3 | [1,5] hydrogen shift |
| C#CC.C=C=C=C=C | 43.5 ± 0.3 | 77.7 ± 0.3 |  |

**C=C1C2=CN(CO2)C1CC**

| product | reaction energy (kcal/mol) | barrier (kcal/mol) | kind |
|---|---|---|---|
| C=C1[C@H](CC)[C@@]12C=NCO2 | -64.0 ± 2.1 | 19.4 ± 2.1 | [1,3] shift of a group |

**F/C=C/C1=C=COCC1**

| product | reaction energy (kcal/mol) | barrier (kcal/mol) | kind |
|---|---|---|---|
| C#CC(=C)/C=C/F.C=O | 7.8 ± 0.6 | 38.4 ± 0.6 | retro-[4+2] cycloaddition |
| C=C.O=CC#C/C=C/F | 7.0 ± 0.6 | 42.8 ± 0.6 | retro-[4+2] cycloaddition |
| C#CC(/C=C/F)CC=O | -15.5 ± 0.6 | 52.9 ± 0.6 |  |
| C#CC(=C=CF)CCO | 7.5 ± 0.6 | 74.4 ± 0.7 |  |

**C=C=C=NC1=C[C@H]2CO[C@@H]12**

| product | reaction energy (kcal/mol) | barrier (kcal/mol) | kind |
|---|---|---|---|
| C=C=C=NC1=COCC=C1 | -32.6 ± 0.7 | 36.2 ± 2.1 | ring opening |
| C1#CN=C2[C@@H]3OC[C@@H]3[C@@H]2C1 | 23.9 ± 0.7 | 52.1 ± 0.7 | ring closure (ring of 6) |
| C=C=C=NC1=CC=C1.C=O | 40.3 ± 2.1 | 55.3 ± 0.8 | retro-[4+2] cycloaddition |
| C=C=C=NC1=CC(C=O)C1 | -23.6 ± 0.7 | 56.2 ± 0.8 |  |
| C#CC1=N[C@@]12C[C@H]1CO[C@H]12 | 7.8 ± 0.7 | 60.4 ± 0.7 |  |

**C=NC1(C)NCN=C1F**

| product | reaction energy (kcal/mol) | barrier (kcal/mol) | kind |
|---|---|---|---|
| CN1[C@@]2(C)NC=N[C@@]12F | 4.7 ± 0.6 | 48.1 ± 0.6 |  |
| C=N.Cc1[nH]cnc1F | 0.6 ± 0.6 | 54.6 ± 0.6 |  |
| C=N/C(C)=N\C/N=C/F | 11.7 ± 0.7 | 70.6 ± 0.6 |  |
| C=NC(C)(N=C)C(=N)F | 12.3 ± 0.6 | 73.0 ± 0.6 |  |

**C=C1CC2=C(C1)OO2.CC1=C(O)N1**

| product | reaction energy (kcal/mol) | barrier (kcal/mol) | kind |
|---|---|---|---|
| CC1(C2(C)N=C2O)CC2=C(C1)OO2 | -64.2 ± 0.9 | 8.3 ± 0.9 | addition |
| CC1=NC1(O)CC1CC2=C(C1)OO2 | -64.0 ± 0.9 | 12.0 ± 0.9 | addition |

**CCC(CC)=NC(C)S**

| product | reaction energy (kcal/mol) | barrier (kcal/mol) | kind |
|---|---|---|---|
| C/C=N/C(=C/C)CC.S | 18.7 ± 0.6 | 45.1 ± 0.6 | loss of hydrogen sulfide |
| CCC(CC)/N=C(/C)S | -6.1 ± 0.6 | 63.5 ± 2.1 |  |
| C/C=C(\CC)NC(C)S | 2.1 ± 0.6 | 65.2 ± 0.6 | [1,3] hydrogen shift |